Calculated reaction energies (electronic energies, gas phase; reactants and products apart; machine-learned potential, ±0.6 kcal/mol)

product, reaction energy (kcal/mol)

Start: CN(C)C(C)(N)F
CC(=N)N(C)C.F	9
C=C(N)N(C)C.F	18
C=C(N)F.CNC	29
C=C(F)N(C)C.N	23

Start: C[C@H]1C(=O)C(C)(C)[C@]1(C)S
C/C=C(\C)S.CC(C)=C=O	29
CC(=S)C(C)C(=O)C(C)C	-4
CCC(=O)C(C)(C)C(C)=S	-4
C=C1C(C)C(=O)C1(C)C.S	23
C=C(C)[C@](C)(S)[C@@H](C)C=O	10

Start: CCC(=C=CN)SC
CCC#CC=N.CS	22
C=S.CCC#CCN	32
CC/C(=C\C=N)SC	-18
CCC(=S)/C(C)=C/N	-25
CC.CSC#CC=N	23

Start: C=C([SiH3])[C@H]1N2C[C@]12C
C=C([SiH3])/C=N\C(=C)C	-21

Start: C=C1CCC(C)=C=C1Cl
C=C1CCC2(C)C(Cl)=C12	15
CC1=CCC2(C)C(Cl)=C12	15

Start: C#C[C@H]1C=C(C)[C@H]1C
C#C/C=C/C(C)=C\C	-11

Start: C#CC1(O)CCCCS1
C=C=C(O)CCCC=S	17
C#CC(=O)CCCCS	10
OC1=C2CC(CCS2)C1	-6
C#C.O=C1CCCCS1	9
OC=C=C1CCCCS1	-2
C=C1OC12CCCCS2	2
C#CC(O)(S)CCC=C	22

Start: CC(=O)C1(CC#N)C=C([O-])OC1=O
CC([O-])(CC#N)C1=CC(=O)OC1=O	16
[C-]#[N+]CC1(C(C)=O)C=C([O-])OC1=O	23

Start: CC(C)=C(F)S
CC(C)C(F)=S	-8
CC(C)=C=S.F	13
CC1(C)SC1F	-2

Start: CN(O)/C(CCN1NO1)=N\N
C/N=C(\CCN1NO1)N=N.O	-16
CN(O)/C(CC/N=[NH+]/[O-])=N\N	-43
CN(O)/C(=C/CN1NO1)NN	9

Start: CC1(C)N=C1O.O=C1CNS1
CC1(C)C(=O)N1C1(O)CNS1	-11
CC1(C)C(=O)[N+]1=[SH]1=C([O-])CN1	24
CC1(C)NC1(O)OC1=CNS1	-1

Start: C[C@H](N)[C@@](O)(F)Cl
CC(N)C(=O)F.Cl	3
CC(N)C(=O)Cl.F	4
C/C(N)=C(\O)F.Cl	24
C[C@](O)(Cl)[C@H](N)F	-3